Calculated barriers (electronic energies, gas phase; machine-learned potential)

C/[CH:1]=C(\F)[CH:2](C)[CH2:3][SH:4]>>C[CH2:1]/C(F)=[CH:2]/C.[CH2:3]=[S:4]
broken C2–C3, S4–H5; formed C1–H5
barrier 41.4 ± 0.6 kcal/mol

CC(C[SH:3])/[C:2](F)=[CH:1]/C>>C[C@H]1C[S:3][C@@:2]1(F)[CH2:1]C
broken S3–H4; formed C1–H4, C2–S3
barrier 55.5 ± 2.1 kcal/mol

C/C=[C:1](\[F:2])[CH:3](C)CS>>CC=[C:1]=[C:3](C)CS.[FH:2]
broken C1–F2, C3–H4; formed F2–H4
barrier 72.9 ± 0.6 kcal/mol

C/C=C(\F)[CH:1](C)[CH2:2][SH:3]>>C/C=C(\F)[C:1](C)=[CH2:2].[SH2:3]
broken C1–H4, C2–S3; formed S3–H4
barrier 75.3 ± 0.6 kcal/mol